Calculated reactions (gas phase, no zero-point energy; relative to separate molecules; ±0.5 kcal/mol)

N#CC[N:2]=[CH2:1].[FH:3]>>N#CC[NH:2][CH2:1][F:3]
broken F3–H4; formed C1–F3, N2–H4
barrier 36 kcal/mol

C=NC[C:1]#[N:2].[FH:3]>>C=NC[C:1](=[NH:2])[F:3]
broken F3–H4; formed C1–F3, N2–H4
barrier 49 kcal/mol

C([N:2]=[CH2:1])[C:3]#[N:4].[FH:5]>>C1[N:2]([CH2:1][F:5])[C:3]1=[NH:4]
broken F5–H6; formed C1–F5, N2–C3, N4–H6
barrier 60 kcal/mol

C=[N:1][CH2:2]C#N.[FH:3]>>C=[NH:1].N#C[CH2:2][F:3]
broken N1–C2, F3–H4; formed N1–H4, C2–F3
barrier 79 kcal/mol